Easiest reactions found, calculated (electronic energies, gas phase; products apart, ions in contact; closed-shell steps only; machine-learned potential)

NC(=O)C(N)=S

| product | barrier (kcal/mol) | reaction energy (kcal/mol) |
|---|---|---|
| N=C(S)C(N)=O | 45.0 ± 0.4 | 12.1 ± 0.4 |
| N=C(O)C(N)=S | 50.8 ± 0.4 | 15.8 ± 0.4 |
| NC(=[NH2+])C(=O)[S-] | 75.5 ± 0.5 | 17.0 ± 0.4 |

CC(Cl)(CO)C(O)(O)F

| product | barrier (kcal/mol) | reaction energy (kcal/mol) |
|---|---|---|
| CC(Cl)(CO)C(=O)O.F | 33.6 ± 0.6 | 2.7 ± 0.6 |
| CC(Cl)(CO)C(=O)F.O | 46.5 ± 0.6 | 9.9 ± 0.6 |
| CC(O)(CCl)C(O)(O)F | 51.6 ± 0.6 | -0.5 ± 0.6 |
| C=C(CO)C(O)(O)F.Cl | 60.3 ± 0.7 | 22.5 ± 0.6 |
| CC(Cl)CO.O=C(O)F | 85.3 ± 0.6 | 6.3 ± 0.6 |

C=CC(Br)OC(C)(C)N

| product | barrier (kcal/mol) | reaction energy (kcal/mol) |
|---|---|---|
| C=CC=O.CC(C)=[NH2+].[Br-] | 15.0 ± 0.6 | 1.7 ± 0.7 |
| CC(C)(N)OC/C=C/Br | 68.4 ± 0.6 | 4.4 ± 0.6 |

C=NC#CC(C)NCN

| product | barrier (kcal/mol) | reaction energy (kcal/mol) |
|---|---|---|
| C=NC=C=CC.N=CN | 36.6 ± 0.6 | -0.5 ± 0.7 |
| C=C(C#N)C(C)NCN | 56.9 ± 0.6 | -41.6 ± 0.6 |
| C=N[C][C@@H]1NCN[C@@H]1C | 57.1 ± 0.6 | -1.0 ± 0.6 |
| C=N.C=NC#CC(C)N | 59.6 ± 0.6 | 18.7 ± 0.6 |
| CN=C=C1CC1NCN | 78.3 ± 0.6 | 7.7 ± 0.7 |
| C[C@@H]1C=C=NC[C@@H](N)N1 | 101.4 ± 0.7 | -14.4 ± 0.6 |

CCC1(C)CO/C1=C(\N)NC

| product | barrier (kcal/mol) | reaction energy (kcal/mol) |
|---|---|---|
| CCC1(C)CO/C1=C(\[NH3+])[N-]C | 54.3 ± 0.8 | 44.5 ± 0.8 |
| [CH2-][OH+]/C(C(=N)NC)=C(\C)CC | 91.8 ± 0.8 | 68.9 ± 0.8 |

N[C@@]1(Br)[C@@H](N=S)[C@@H]1SS

| product | barrier (kcal/mol) | reaction energy (kcal/mol) |
|---|---|---|
| N=C(Br)C(/C=N\S)SS | 0.4 ± 2.1 | -28.5 ± 2.1 |
| N=C(Br)C(/C=N/S)SS | 15.8 ± 2.1 | -30.7 ± 2.1 |
| NC(Br)(C=S)/C=N/SS | 37.8 ± 2.1 | -33.3 ± 2.1 |
| Br.N=C1[C@@H](N=S)[C@@H]1SS | 38.0 ± 2.1 | 26.3 ± 2.1 |

C=N[C@@H](C)N[C@@H](C)[SiH3]

| product | barrier (kcal/mol) | reaction energy (kcal/mol) |
|---|---|---|
| C[C@@H]1N[C@H](C)N(C)[SiH2]1 | 44.5 ± 0.6 | -30.8 ± 0.6 |
| C/C=N/C(C)[SiH3].C=N | 63.1 ± 0.6 | 15.3 ± 0.6 |
| C/C=N\C(C)[SiH3].C=N | 65.3 ± 0.6 | 17.9 ± 0.6 |
| C=C[SiH3].C=NC(C)N | 69.9 ± 0.6 | 16.3 ± 0.6 |
| C=CN=C.CC(N)[SiH3] | 71.6 ± 0.6 | 21.4 ± 0.6 |
| C=NC(C)N[SiH2]CC | 76.1 ± 0.6 | -28.4 ± 0.6 |
| C.C=NC(C)/N=C/[SiH3] | 80.4 ± 2.1 | 16.6 ± 0.6 |

C[C@@H]1S[C@@](C)(C=O)COC1=O

| product | barrier (kcal/mol) | reaction energy (kcal/mol) |
|---|---|---|
| CC(=S)C(=O)OC/C(C)=C\O | 46.5 ± 0.8 | 17.6 ± 0.8 |

C1NCOCO1

| product | barrier (kcal/mol) | reaction energy (kcal/mol) |
|---|---|---|
| C=N.C=O.C=O | 52.1 ± 0.4 | 47.6 ± 0.5 |
| C=NCOCO | 69.0 ± 0.4 | 12.2 ± 0.4 |

ONOO

| product | barrier (kcal/mol) | reaction energy (kcal/mol) |
|---|---|---|
| O.O=[NH+][O-] | 9.4 ± 0.3 | -53.7 ± 0.3 |
| O.O=NO | 19.3 ± 2.0 | -61.3 ± 0.3 |

NON=C=C(O)Br

| product | barrier (kcal/mol) | reaction energy (kcal/mol) |
|---|---|---|
| N#CC(O)(Br)ON | 4.1 ± 0.5 | -63.8 ± 0.5 |

CC(N)C1=CC(C)(C)CC1

| product | barrier (kcal/mol) | reaction energy (kcal/mol) |
|---|---|---|
| C.CC1=CC(C(C)N)=CC1 | 75.7 ± 0.7 | 15.4 ± 0.7 |
| C[C@@H]1N[C@@]12CCC(C)(C)C2 | 79.1 ± 0.7 | 10.7 ± 0.7 |
| C[C@@H]1N[C@]12CCC(C)(C)C2 | 79.5 ± 0.7 | 11.3 ± 0.7 |
| C[C@@H](N)[C@@H]1CC[C@@]2(C)C[C@@H]12 | 86.0 ± 0.7 | 8.3 ± 0.7 |